Partners for CC(=O)C1CN1: lowest calculated barriers found (gas phase, no zero-point energy; relative to the pair in contact; products in contact; from a machine-learned potential, ±0.6 kcal/mol)

| partner | products | barrier (kcal/mol) | reaction energy (kcal/mol) |
|---|---|---|---|
| methaniminium | C=N.CC(=O)C1C[NH2+]1 | 0 | -2 |
| acetaldehyde enolate | C=C([O-])C1CN1.C=CO | 9 | +5 |
| methanethiolate | C=C([O-])C1CN1.CS | 14 | +6 |
| nitronium | C=[NH+]/C=C(\C)O[N+](=O)[O-] | 23 | -19 |
| azide ion | C[C@]1([C@@H]2CN2)[N-]N=NO1 | 30 | +29 |
| bromide | C/C([O-])=C\NCBr | 38 | +36 |